Computed reactant, transition state and product (electronic energies, gas phase; from a machine-learned potential, ±0.9 kcal/mol)

O=C1CCCC1c1ccc(F)cc1 → CCCC(=C=O)c1ccc(F)cc1

Start (Å)
O 0.710 1.168 -2.305
C 0.844 0.119 -1.723
C 1.997 -0.847 -1.922
C 1.486 -2.165 -1.351
C 0.595 -1.723 -0.187
C -0.143 -0.487 -0.719
C -0.698 0.435 0.344
C -1.355 -0.131 1.440
C -1.886 0.657 2.453
C -1.751 2.031 2.357
F -2.259 2.802 3.333
C -1.114 2.629 1.290
C -0.592 1.824 0.280
H 2.834 -0.470 -1.328
H 2.310 -0.868 -2.963
H 2.284 -2.835 -1.037
H 0.888 -2.688 -2.099
H -0.080 -2.509 0.145
H 1.212 -1.431 0.666
H -0.975 -0.831 -1.349
H -1.455 -1.205 1.510
H -2.393 0.224 3.302
H -1.032 3.705 1.248
H -0.111 2.287 -0.568

Saddle point (Å), 77.2 kcal/mol above the start
O 0.731 1.370 -2.152
C 0.660 0.257 -1.623
C 1.841 -1.082 -2.176
C 1.383 -2.251 -1.347
C 0.783 -1.637 -0.070
C 0.230 -0.286 -0.401
C -0.540 0.496 0.554
C -1.331 -0.132 1.530
C -2.088 0.610 2.423
C -2.026 1.991 2.354
F -2.747 2.714 3.226
C -1.250 2.650 1.417
C -0.519 1.899 0.507
H 2.731 -0.565 -1.827
H 1.856 -1.196 -3.255
H 2.197 -2.931 -1.104
H 0.624 -2.814 -1.888
H 0.066 -2.303 0.410
H 1.597 -1.482 0.648
H 0.365 -0.660 -2.300
H -1.377 -1.210 1.577
H -2.720 0.137 3.161
H -1.227 3.729 1.406
H 0.078 2.387 -0.250

Product (Å), 18.9 kcal/mol from the start
O -0.182 1.060 -2.805
C -0.193 0.528 -1.769
C 2.062 -1.676 -2.176
C 0.660 -2.151 -1.813
C 0.128 -1.547 -0.517
C -0.190 -0.070 -0.592
C -0.565 0.706 0.603
C -0.772 0.056 1.822
C -1.135 0.766 2.963
C -1.293 2.133 2.874
F -1.648 2.826 3.970
C -1.096 2.816 1.685
C -0.729 2.097 0.559
H 2.765 -1.912 -1.375
H 2.414 -2.160 -3.085
H 0.667 -3.235 -1.702
H -0.032 -1.934 -2.631
H -0.773 -2.083 -0.210
H 0.869 -1.696 0.275
H 2.100 -0.600 -2.340
H -0.656 -1.015 1.893
H -1.298 0.267 3.907
H -1.224 3.887 1.652
H -0.565 2.630 -0.370

Changing bonds at start, saddle and product (Å; atoms numbered as listed): C2–C3 1.52, 1.87, 3.18; C6–H20 1.10, 1.94, 2.93; C3–H20 3.03, 1.54, 1.09